Calculated reactions, lowest barriers found (electronic energies, gas phase; products apart, ions in contact; closed-shell steps only)

# CS[C@]1(O)C[Si@H](N)C(O)=N1
→ CS.N[SiH]1CC(=O)N=C1O: activation energy 159 ± 3 kJ/mol; energy change 27 ± 3 kJ/mol  (loss of methanethiol)
→ CSC(=O)/N=C(/O)[SiH](C)N: activation energy 272 ± 3 kJ/mol; energy change -49 ± 3 kJ/mol
# CN(C)[C@H]1C[C@H]1Cl
→ C[NH+](C)C1C=C1.[Cl-]: activation energy 262 ± 2 kJ/mol; energy change 105 ± 2 kJ/mol  (loss of chloride)
→ C/C(=C/Cl)N(C)C: activation energy 293 ± 2 kJ/mol; energy change -38 ± 2 kJ/mol
→ C=C(CCl)N(C)C: activation energy 301 ± 2 kJ/mol; energy change -52 ± 2 kJ/mol
→ C/C(Cl)=C/N(C)C: activation energy 307 ± 2 kJ/mol; energy change -46 ± 2 kJ/mol
# CC1(C)OC/C1=C1/CS1
→ C=C(S)C1=COC1(C)C: activation energy 180 ± 9 kJ/mol; energy change -39 ± 3 kJ/mol
→ C=C(C)/C(CO)=C1\CS1: activation energy 255 ± 3 kJ/mol; energy change -42 ± 3 kJ/mol
→ C=C=C1CS1.CC(C)=O: activation energy 315 ± 3 kJ/mol; energy change 61 ± 3 kJ/mol  (retro-[2+2] cycloaddition)
→ CCC(=S)C1=C(C)OC1: activation energy 361 ± 3 kJ/mol; energy change -66 ± 3 kJ/mol